Computed reactions and their energies (gas phase, no zero-point energy; reactants and products apart; ±0.5 kcal/mol)

C=C/C=C(/C)C(C)(N)Cl
1. C=C/C=C(/C)C(C)=N.Cl; ΔE = +12 kcal/mol
2. C=C=C/C(C)=C(\C)N.Cl; ΔE = +27 kcal/mol
3. C[C@@](N)(Cl)[C@@]1(C)C=CC1; ΔE = +8 kcal/mol
4. CC1=C[C@H](C)N[C@]1(C)Cl; ΔE = -17 kcal/mol

---

C=C(/C=C/CCC)C(C)OC
1. C/C=C(C)\C=C\CCC.C=O; ΔE = +9 kcal/mol

---

N=C1CCN1N.NN=C1CNC1
1. NN1CCC1(N)NN=C1CNC1; ΔE = -14 kcal/mol

---

CC1=C(Cl)C2ON12
1. CC1=N[C@H]2O[C@@]12Cl; ΔE = -24 kcal/mol

---

NC(F)(S)OC(=O)F
1. NC(F)=S.O=C(O)F; ΔE = -2 kcal/mol
2. N=C(F)S.O=C(O)F; ΔE = +8 kcal/mol
3. F.NC(=S)OC(=O)F; ΔE = +1 kcal/mol
4. NC(=O)S.O=C(F)F; ΔE = -4 kcal/mol

---

CN(C=N)C[SiH3]
1. CN1CN[SiH2]C1; ΔE = -17 kcal/mol
2. C#N.CNC[SiH3]; ΔE = +20 kcal/mol
3. C/N=C\N.C=[SiH2]; ΔE = +38 kcal/mol
4. [CH]N(C)C[SiH2]N; ΔE = +18 kcal/mol
5. C/N=C/NC[SiH3]; ΔE = +3 kcal/mol
6. C[SiH2]N(C)C=N; ΔE = -30 kcal/mol
7. CN/C=N/C[SiH3]; ΔE = +1 kcal/mol